Ring opening: 15 computed examples (gas phase, electronic energies)

(barrier, reaction energy; kcal/mol)
- CB1SN(N)SC=C1Br → CB(SN=[NH2+])/C(Br)=C\[S-]: 33.7 ± 0.6, +21.7 ± 0.6
- CC1=NC(C)C1=S → C/C=N/C(C)=C=S: 32.0 ± 0.5, +5.1 ± 0.5
- C=C=NC1=CCC1P → C=C=N/C(C=C)=C\P: 35.1 ± 0.6, -8.3 ± 0.6
- O=C(F)[C@@]12N[C@@H]1CO2 → [O-]/C(F)=C1\[NH+]=CCO1: 30.3 ± 2.1, -8.3 ± 0.6
- COC[C@@]1(C)C=C[C@@]1(O)OC → COC/C(C)=C\C=C(/O)OC: 40.1 ± 0.5, -13.6 ± 0.5
- CC1=C(N)N=C(N)CO1 → C=C(N)/N=C(/N)C(C)=O: 34.5 ± 0.7, -1.5 ± 0.6
- CC1(S)B2C=C21 → CC(=[SH+])[B-]1=C=C1: 16.7 ± 0.4, +8.6 ± 0.4
- C=C1NSC1(Cl)C(C)=O → C=C([NH+]=S)/C(Cl)=C(/C)[O-]: 25.9 ± 2.1, +15.7 ± 2.1
- O=NC1NN1 → N=[NH+]/C=N\[O-]: 35.0 ± 2.0, -6.1 ± 0.4
- O=C(F)[C@@]12N[C@@H]1CO2 → [O-]/C(F)=C1/[NH+]=CCO1: 36.2 ± 2.1, -8.0 ± 0.6
- CCSC1=CNO1 → CCSC(=O)C=N: 15.8 ± 0.5, -68.2 ± 0.5
- SC1=C=CC=CC1 → C=C/C=C\C#CS: 27.5 ± 0.5, -8.7 ± 0.5
- OCC1=C2CP12 → C=C1P=C1CO: 16.6 ± 2.0, -25.0 ± 0.4
- CC12CC1=CSSN2 → CC1([NH+]=S)C/C1=C\[S-]: 48.9 ± 2.1, +33.4 ± 2.1
- P/C=C1\C(Br)=CC1Cl → PC=C=C(Br)/C=C/Cl: 35.3 ± 0.6, +4.7 ± 0.6